Loss of hydrogen, calculated (electronic energies, gas phase; closed-shell steps only; ±2 kJ/mol)

barrier in kJ/mol
BCC(Br)=C1CC1>>BrC1=C2CC2BC1.[H][H]  188
OC1C=C(F)NO1>>Oc1cc(F)no1.[H][H]  230
CC/C(O)=C(/O)CC>>CCC(=O)C(=O)CC.[H][H]  315
C/C(O)=C(\N)O>>C=C(O)C(N)=O.[H][H]  328
NCC(Br)=C(NO)NO>>N/C=C(Br)\C(=N\O)NO.[H][H]  249
C=CC(O)[Se]C>>C=CC(=O)[Se]C.[H][H]  374